Computed reactions and their energies (gas phase, electronic energies; products apart; closed-shell steps only; machine-learned potential, ±0.8 kcal/mol)

CC(=O)NCC(N)(C#N)OC(F)(F)F
* C/C(O)=N\CC(N)(C#N)OC(F)(F)F, ΔE = +16 kcal/mol
* C[C@@]1(O)NC[C@](C#N)(OC(F)(F)F)N1, ΔE = +13 kcal/mol
* C=NC(C)=O.N=C=C(N)OC(F)(F)F, ΔE = +67 kcal/mol
* CC(=O)N1CC(N)(OC(F)(F)F)C1=N, ΔE = +16 kcal/mol


O=C(CF)C1(Br)CNOCS1
* Br.O=C(CF)C1=CNOCS1, ΔE = +11 kcal/mol
* O/C(CF)=C(/Br)CNOC=S, ΔE = +11 kcal/mol
* NCC(Br)(SC=O)C(=O)CF, ΔE = -35 kcal/mol
* C=O.N=C[C@@]1(Br)S[C@]1(O)CF, ΔE = -1 kcal/mol
* C=O.N[C@@H]1S[C@@]1(Br)C(=O)CF, ΔE = -8 kcal/mol
* C=NOCS/C(Br)=C(/O)CF, ΔE = +15 kcal/mol


CCCC(N)(C#N)OC
* CCCC(=N)C#N.CO, ΔE = +15 kcal/mol
* C=O.CCCC(N)=C=N, ΔE = +41 kcal/mol
* CC/C=C(\N)C#N.CO, ΔE = +15 kcal/mol
* CCCC(=O)C#N.CN, ΔE = +10 kcal/mol
* C=CC.COC(N)=C=N, ΔE = +58 kcal/mol


N#CC(N)(C=O)CS
* C=S.N=C=C(N)C=O, ΔE = +50 kcal/mol
* N#C[C@@]1(N)CS[C@@H]1O, ΔE = +2 kcal/mol
* NC1(C=O)[C]NSC1, ΔE = +39 kcal/mol
* C#N.NC(=C=O)CS, ΔE = +31 kcal/mol
* N#C[C@@]1(CS)N[C@H]1O, ΔE = +16 kcal/mol


N#CC(N)(CO)Oc1ccccc1
* N#CC(=N)CO.O=C1C=CC=CC1, ΔE = +29 kcal/mol
* N#CC(=N)CO.Oc1ccccc1, ΔE = +10 kcal/mol
* C=O.N=C=C(N)Oc1ccccc1, ΔE = +50 kcal/mol
* N#C[C@@]1(CO)N[C@@H]2CC=CC=C2O1, ΔE = +19 kcal/mol
* N#C[C@@]1(N)OC2=CCC=C[C@H]2[C@H]1O, ΔE = +14 kcal/mol


N#CC(N)(Br)CC1CC1
* Br.N#CC(=N)CC1CC1, ΔE = +16 kcal/mol
* N=C(Br)C(=N)CC1CC1, ΔE = +7 kcal/mol
* N=C(Br)CC1CC1.[C-]#[NH+], ΔE = +33 kcal/mol
* C=C1CC1.N=C=C(N)Br, ΔE = +69 kcal/mol


C#C[C@@]1(S)O[C@@H]1[SiH3]
* C#CC(=S)C(O)[SiH3], ΔE = -21 kcal/mol
* C#CC(=O)C[SiH2]S, ΔE = -56 kcal/mol
* C=C1S[C@@]12O[C@@H]2[SiH3], ΔE = -6 kcal/mol
* C#CC(O)(S)C=[SiH2], ΔE = +4 kcal/mol
* C#CC(=S)OC[SiH3], ΔE = -18 kcal/mol


N#CC(N)(F)Cc1ccc(N)cc1
* F.N#CC(=N)Cc1ccc(N)cc1, ΔE = +13 kcal/mol
* C=C1C=CC(N)=CC1N=C=C(N)F, ΔE = +72 kcal/mol
* N#C[C@@]1(F)C[C@@H]2C=CC(N)=C[C@H]2N1, ΔE = +30 kcal/mol
* N#CC(N)(F)CC1=CCC(=N)C=C1, ΔE = +31 kcal/mol
* Cc1ccc(N)cc1.N#CC(=N)F, ΔE = +26 kcal/mol
* N#CC(=N)F.NC1=C[C@@H]2C[C@@H]2C=C1, ΔE = +64 kcal/mol